Calculated relative energies of isomers, kcal/mol (gas phase, electronic energies; best shapes found; from a machine-learned potential, ±0.8 kcal/mol)

isomer,energy
C[BH-](C)[OH+]CS(C)=O,0.0
[CH2-][S+](O)C[OH+][BH-](C)C,28.2
C[BH-](C)[OH+][CH-][S+](C)O,31.6

isomer,energy
CO[C@@H](C)[C@H](C)[C@@H](Cl)C(N)=O,0.0
CO[C@@H](C)[C@H](C)[C@H](Cl)C(=N)O,12.8
CO[C@@H](C)[C@H](C)/C(Cl)=C(\N)O,20.3
CO[C@@H](C)[C@H](C)/C(Cl)=C(\[NH3+])[O-],41.6

isomer,energy
C=CNCC(C)C(C)=N,0.0
C/C=N/C/C(C)=C(\C)N,0.3
C=C(C)C(C)(N)CC=N,0.8
C=CNC/C(C)=C(\C)N,3.5

isomer,energy
CN[C@@]1(Br)CP(C)[C@H](S)N=N1,0.0
C/N=C(/Br)CP(C)C(S)N=N,7.8
CN[C@@]1(Br)CP(C)[C@H]([S-])[NH+]=N1,19.0
C[NH2+]C1(Br)CP(C)C(S)=N[N-]1,29.5